Calculated reaction energies (gas phase, no zero-point energy; products apart; closed-shell steps only; from a machine-learned potential, ±0.6 kcal/mol)

# C#CC1(C#N)CCC1
* C#CC12CCCC1=N2, ΔE +34.5 kcal/mol
* C#CC(C)(C#N)C=C, ΔE -1.2 kcal/mol
# O=C1[C@H]2[C@@H](Br)[SiH2]O[C@@]12S
* OC1=CC(Br)[SiH2]OC1=S, ΔE -40.2 kcal/mol
* SC1=CC(Br)[SiH2]O1.[C-]#[O+], ΔE -28.6 kcal/mol
# CC1(Cl)CC(=O)CO/C1=C\N
* C=C1C[C@](C)(Cl)C(=O)[C@H](N)O1, ΔE +1.5 kcal/mol
* C[C@]1(Cl)CC(=O)CO[C@@H]1C=N, ΔE +4.0 kcal/mol